Easiest reactions found, calculated (gas phase, electronic energies; reactants and products apart; closed-shell steps only; from a machine-learned potential)

{"reactant": "C[C@@]1(O)[SiH2]OC[C@H]1S", "reactions_kj_mol": [{"product": "CC1=C(S)CO[SiH2]1.O", "barrier": 269, "reaction_energy": 9, "error": 2, "type": "loss of water"}, {"product": "CC(=O)[SiH2]OC[CH-][SH2+]", "barrier": 285, "reaction_energy": 271, "error": 2}, {"product": "CC1(O)C=CO[SiH2]1.S", "barrier": 317, "reaction_energy": 76, "error": 9, "type": "loss of hydrogen sulfide"}, {"product": "C=C(S)C(C)(O)[SiH2]O", "barrier": 347, "reaction_energy": 10, "error": 2}, {"product": "CO[SiH2]C(C)(O)C=S", "barrier": 441, "reaction_energy": 44, "error": 2}]}

---

{"reactant": "CN1CC1C(=S)C#CO", "reactions_kj_mol": [{"product": "C=NC/C=C(/S)C#CO", "barrier": 179, "reaction_energy": -34, "error": 3}, {"product": "C/N=C\\CC(O)=C=C=S", "barrier": 235, "reaction_energy": -123, "error": 3}, {"product": "C=NCCC(=S)C#CO", "barrier": 244, "reaction_energy": -52, "error": 9}, {"product": "CN1CC12SC2=C=CO", "barrier": 283, "reaction_energy": 37, "error": 3}, {"product": "CN1C=C1.OC=C=C=S", "barrier": 315, "reaction_energy": 228, "error": 3}]}

---

{"reactant": "CNC/C(N)=C(/[SiH3])OC", "reactions_kj_mol": [{"product": "C=C(N)C([SiH3])OC.C=N", "barrier": 236, "reaction_energy": 71, "error": 3}]}

---

{"reactant": "CC(=N)C(=N)F.CC(=N)OCO", "reactions_kj_mol": [{"product": "CC(=N)/N=C(\\F)C(C)=N.OCO", "barrier": 284, "reaction_energy": 34, "error": 4}]}

---

{"reactant": "[BH3-]/[NH+]=C/CC", "reactions_kj_mol": [{"product": "BNCCC", "barrier": 109, "reaction_energy": -120, "error": 2, "type": "[1,3] hydrogen shift"}, {"product": "BN=CCC.[H][H]", "barrier": 203, "reaction_energy": 44, "error": 2, "type": "loss of hydrogen"}, {"product": "CCC1[BH2-][NH2+]1", "barrier": 291, "reaction_energy": -15, "error": 2}]}

---

{"reactant": "Cc1n[nH][nH]c1=N", "reactions_kj_mol": [{"product": "Cc1n[nH]nc1N", "barrier": 194, "reaction_energy": -100, "error": 2, "type": "[1,3] hydrogen shift"}, {"product": "Cc1[nH]n[nH+]c1[NH-]", "barrier": 210, "reaction_energy": 30, "error": 2, "type": "[1,2] hydrogen shift"}, {"product": "CC1=N[NH2+]N=C1[NH-]", "barrier": 228, "reaction_energy": 97, "error": 2, "type": "[1,2] hydrogen shift"}, {"product": "CC1(N=N)NC1=N", "barrier": 261, "reaction_energy": 133, "error": 2, "type": "[1,3] shift of a group"}, {"product": "CC1N=[NH+][N-]C1=N", "barrier": 262, "reaction_energy": 45, "error": 2, "type": "hydrogen shift"}, {"product": "C/C(C#N)=N/NN", "barrier": 330, "reaction_energy": 57, "error": 2}, {"product": "C=C1NNNC1=N", "barrier": 342, "reaction_energy": 87, "error": 2, "type": "[1,3] hydrogen shift"}, {"product": "Cc1nn[nH]c1N", "barrier": 423, "reaction_energy": -72, "error": 2, "type": "[1,5] hydrogen shift"}]}